Calculated start, saddle point and product (gas phase, no zero-point energy; ±0.03 eV)

C=C[Si@@]1(N)C(=O)[Si@H](F)C[C@H]1N → C/C=[Si](\N)C(=O)[SiH](F)CC=N

Reactant (Å):
C -1.338 -2.658 0.403
C -0.511 -1.670 0.767
Si -0.762 0.095 0.250
N -2.393 0.305 -0.214
C -0.007 1.241 1.618
O -0.570 1.665 2.620
Si 1.778 1.703 1.038
F 1.821 3.252 0.666
C 1.845 0.658 -0.508
C 0.439 0.565 -1.139
N 0.472 -0.319 -2.316
H -1.179 -3.682 0.715
H -2.206 -2.467 -0.217
H 0.337 -1.933 1.393
H -2.677 1.168 -0.649
H -3.121 -0.027 0.399
H 2.854 1.438 2.008
H 2.171 -0.346 -0.209
H 2.571 1.007 -1.245
H 0.175 1.565 -1.505
H -0.434 -0.320 -2.773
H 0.625 -1.275 -2.012

Transition state (Å), 2.34 eV above it:
C -0.692 -2.439 -0.263
C -0.478 -1.509 0.834
Si -0.957 0.162 0.527
N -2.511 0.507 -0.050
C -0.118 1.611 1.461
O -0.718 2.537 1.987
Si 1.772 1.578 1.080
F 2.282 3.059 0.817
C 1.811 0.551 -0.484
C 0.419 0.356 -1.091
N 0.310 -0.590 -2.051
H -0.236 -3.418 -0.138
H -1.726 -2.541 -0.591
H 0.419 -1.661 1.430
H -2.888 1.437 0.035
H -3.234 -0.190 -0.049
H 2.560 1.013 2.188
H 2.231 -0.436 -0.273
H 2.470 1.014 -1.224
H -0.105 1.302 -1.311
H -0.563 -0.455 -2.563
H -0.155 -1.923 -1.182

Product (Å), at +1.15 eV:
C -0.920 -3.231 1.620
C -0.429 -1.848 1.295
Si -1.292 -0.460 0.794
N -2.942 -0.248 0.556
C -0.374 1.141 0.438
O -1.028 2.145 0.144
Si 1.530 1.285 0.395
F 1.899 2.756 0.871
C 2.108 1.056 -1.363
C 1.367 1.930 -2.320
N 0.425 1.461 -3.036
H -0.663 -3.511 2.642
H -2.002 -3.317 1.520
H 0.641 -1.679 1.393
H -3.287 0.641 0.235
H -3.643 -0.963 0.615
H 2.181 0.326 1.302
H 1.948 0.010 -1.635
H 3.179 1.268 -1.391
H 1.657 2.983 -2.339
H 0.012 2.198 -3.603
H -0.473 -3.975 0.959

Changing bonds at start, saddle and product (Å; atoms numbered as listed): Si3–C10 1.90, 2.13, 4.74; N11–H22 1.01, 1.66, 6.81; C1–H22 3.41, 1.18, 1.09